Isomers, calculated energies in kcal/mol (gas phase, no zero-point energy; best shapes found; from a machine-learned potential, ±0.7 kcal/mol)

isomer,energy
C=CCC(N=C=O)NC=O,0.0
C=C/C=C1\NCOC(=O)N1,3.9
C=CCC1=NC(=O)OCN1,5.6
CC1CC2=NC(=O)OCN21,12.9
C=CC/C(N=C)=N/C(=O)O,16.0
C=CC/C(N=C=O)=N/CO,16.1